[1,6] hydrogen shift, calculated barrier and reaction energy (gas phase, electronic energies; closed-shell steps only; machine-learned potential)

barrier, reaction energy in kJ/mol
CC1=C=NC(C)=CC1 → CC1=CCC(C)=N[C]1: 203 ± 2, 32 ± 2
CC#CC=[N+]=[N-] → C=C=C=CN=N: 255 ± 2, 75 ± 2
C#C/C=C1/NC(C)(F)NO1 → C=C=CC1=[NH+]C(C)(F)[N-]O1: 304 ± 3, 48 ± 3
COCC/[O+]=C(/C)O → C=C(O)OCC[OH+]C: 388 ± 1, 144 ± 1